Calculated reaction energies (electronic energies, gas phase; products apart; closed-shell steps only; machine-learned potential, ±0.7 kcal/mol)

CC[C@H:1]([C@@H](C)P)[CH2:2][SiH2:3]C=O → CC[C:1](C(C)P)=[CH2:2].O=C[SiH3:3] (fragmentation): broken C1–H4, C2–Si3; formed Si3–H4; reaction energy 28.8 kcal/mol

CC[C@H:1](C[SiH2]C=O)[C@H:2](C)[PH2:3] → CC[CH2:1]C[SiH2]C=O.C[CH:2]=[PH:3] (fragmentation): broken C1–C2, P3–H4; formed C1–H4; reaction energy 20.9 kcal/mol

CC[C@H]([C@@H](C)P)[CH2:1][SiH2:2][CH:3]=O → CC[C@H]([C@@H](C)P)[CH3:1].O=[C:3]=[SiH2:2] (fragmentation): broken C1–Si2, C3–H4; formed C1–H4; reaction energy 25.4 kcal/mol